Calculated reactions (gas phase, no zero-point energy; products apart; machine-learned potential, ±0.03 eV)

NNC(=O)C([CH2:3][S:2]C=[CH2:1])=[CH2:4] → NNC(=O)C(=[CH2:3])[CH2:4][CH2:1]C=[S:2] ([3,3] sigmatropic shift): broken S2–C3; formed C1–C4; activation energy 1.05 eV; reaction energy -0.06 eV

C=[CH:1][S:2][CH2:3]C(C(=O)NN)=[CH2:4] → C=[C:1]=[S:2].NNC(=O)C(=[CH2:3])[CH3:4] (fragmentation): broken C1–H5, S2–C3; formed C4–H5; activation energy 2.02 eV; reaction energy 0.92 eV

C=CSC[C:1](C(=O)[NH:3]N)=[CH2:2] → C=CSC[CH:1]1C(=O)[N:3](N)[CH2:2]1 (rearrangement): broken N3–H4; formed C1–H4, C2–N3; activation energy 3.20 eV; reaction energy 0.29 eV